Calculated reactions (gas phase, electronic energies; relative to the pair in contact; products in contact; machine-learned potential, ±0.3 kcal/mol)

reactant: C[S-:3].[CH3:1][Cl:2]
product: C[S:3][CH3:1].[Cl-:2]
bonds: broken C1–Cl2; formed C1–S3
reaction energy: -31.6 kcal/mol
barrier: 6.0 kcal/mol

reactant: [CH3:1][Cl:2].[S-][CH3:3]
product: S=[CH2:3].[CH4:1].[Cl-:2]
bonds: broken C1–Cl2, C3–H4; formed C1–H4
reaction energy: -12.9 kcal/mol
barrier: 46.3 kcal/mol